Computed reactant, transition state and product (gas phase, no zero-point energy; from a machine-learned potential, ±3 kJ/mol)

CC1(OP)CC12CC2 → CC(=O)C1(CP)CC1

Reactant (Å):
C -1.1 -1.1 -1.2
C -0.5 -0.3 -0.1
O -0.6 -0.8 1.2
P -2.1 -0.7 2.0
C -0.6 1.3 -0.2
C 0.7 0.5 -0.3
C 1.8 0.5 -1.2
C 2.0 0.6 0.3
H -2.2 -1.2 -1.0
H -1.0 -0.6 -2.1
H -0.7 -2.1 -1.2
H -2.2 -1.9 2.5
H -1.7 -0.1 3.2
H -1.1 1.7 -1.0
H -0.8 1.8 0.8
H 2.1 1.3 -1.8
H 2.1 -0.5 -1.7
H 2.4 -0.3 0.8
H 2.4 1.5 0.7

Transition state (Å), 186 kJ/mol above it:
C -0.5 -1.7 -1.5
C -0.4 -0.9 -0.2
O -1.2 -1.3 0.8
P -1.7 -0.2 1.9
C -0.9 1.4 0.2
C 0.2 0.5 -0.2
C 1.4 0.8 -1.0
C 1.6 0.6 0.4
H -1.5 -1.7 -1.9
H 0.2 -1.4 -2.2
H -0.3 -2.8 -1.2
H -2.0 -1.2 2.8
H -0.6 0.2 2.6
H -1.7 1.6 -0.5
H -0.7 2.2 1.0
H 1.4 1.8 -1.4
H 1.7 0.1 -1.7
H 2.1 -0.3 0.8
H 1.7 1.5 1.1

Product (Å), at -116 kJ/mol:
C 0.3 -2.1 -0.9
C -0.6 -1.0 -0.6
O -1.8 -1.2 -0.6
P -1.8 0.8 2.1
C -1.2 1.3 0.4
C -0.1 0.3 -0.2
C 0.9 1.0 -1.1
C 1.3 0.5 0.3
H -0.2 -2.8 -1.6
H 1.2 -1.7 -1.5
H 0.7 -2.6 -0.0
H -1.9 -0.6 1.9
H -0.5 0.7 2.7
H -2.1 1.3 -0.2
H -0.8 2.3 0.5
H 0.8 2.0 -1.2
H 1.3 0.4 -1.9
H 1.9 -0.4 0.4
H 1.4 1.2 1.1

Bond lengths, start to saddle to product (Å; atoms in order): C2-C5 1.52, 2.38, 2.53; O3-P4 1.65, 1.66, 3.45; P4-C5 3.24, 2.43, 1.85


C=C1C=CSC=C1C → CC1=C2C=CSC1C2 (ring closure (ring of 4))

Reactant (Å):
C 0.5 -1.1 -1.5
C 0.4 -0.2 -0.6
C 1.4 0.9 -0.7
C 1.5 2.0 0.1
S 0.5 2.2 1.5
C -0.5 0.8 1.4
C -0.5 -0.2 0.5
C -1.5 -1.3 0.6
H 1.2 -1.1 -2.3
H -0.2 -2.0 -1.5
H 2.1 0.9 -1.5
H 2.2 2.8 0.0
H -1.3 0.8 2.2
H -2.1 -1.3 -0.3
H -2.2 -1.2 1.4
H -1.0 -2.2 0.7

Transition state (Å), 350 kJ/mol above it:
C 1.4 -1.3 0.2
C 0.5 -0.6 -0.7
C 0.9 0.7 -1.3
C 1.2 1.6 -0.3
S 1.0 1.3 1.4
C 0.0 -0.3 1.4
C -0.7 -0.5 0.1
C -2.1 -0.3 -0.2
H 2.4 -1.0 0.3
H 1.1 -2.3 0.6
H 1.0 0.9 -2.3
H 1.6 2.6 -0.6
H -0.4 -0.4 2.4
H -2.2 0.4 -1.0
H -2.7 0.2 0.7
H -2.6 -1.2 -0.4

Product (Å), at 255 kJ/mol:
C 1.3 -1.3 0.4
C 0.4 -0.7 -0.8
C 0.9 0.6 -1.3
C 1.0 1.5 -0.3
S 0.7 1.2 1.4
C 0.2 -0.6 1.3
C -0.7 -0.6 0.0
C -2.1 -0.0 -0.2
H 2.3 -0.9 0.5
H 1.2 -2.3 0.4
H 1.1 0.8 -2.4
H 1.5 2.5 -0.5
H -0.1 -0.9 2.3
H -2.2 0.3 -1.2
H -2.2 0.9 0.4
H -2.9 -0.7 0.1

Changing bonds at start, saddle and product (Å; atoms numbered as listed): C1-C6 3.70, 2.04, 1.55


CN(S)CCCCCF → C[NH+]([S-])CCCCCF ([1,2] hydrogen shift)

Reactant (Å):
C -3.0 -0.1 -1.1
N -2.2 1.1 -0.7
S -2.8 2.4 -1.6
C -0.8 0.9 -0.8
C -0.2 -0.1 0.2
C 1.3 -0.1 0.2
C 1.9 -1.0 1.2
C 3.4 -1.0 1.2
F 3.9 0.2 1.5
H -4.0 0.1 -0.9
H -2.7 -0.9 -0.4
H -2.8 -0.5 -2.1
H -3.2 3.2 -0.6
H -0.3 1.8 -0.7
H -0.5 0.5 -1.8
H -0.6 0.3 1.2
H -0.6 -1.1 0.1
H 1.7 0.9 0.3
H 1.6 -0.5 -0.8
H 1.5 -0.7 2.2
H 1.5 -2.0 1.1
H 3.8 -1.3 0.3
H 3.8 -1.7 2.0

Transition state (Å), 155 kJ/mol above it:
C -3.0 -0.1 -1.0
N -2.2 1.1 -0.8
S -2.8 2.4 -2.0
C -0.8 0.9 -0.9
C -0.2 -0.0 0.2
C 1.3 -0.0 0.2
C 1.9 -0.9 1.3
C 3.4 -1.0 1.3
F 3.9 0.3 1.6
H -4.1 0.1 -1.0
H -2.8 -0.9 -0.2
H -2.8 -0.6 -2.0
H -2.8 2.2 -0.5
H -0.3 1.9 -0.8
H -0.5 0.5 -1.9
H -0.6 0.3 1.2
H -0.6 -1.0 0.1
H 1.7 1.0 0.3
H 1.6 -0.4 -0.8
H 1.5 -0.6 2.3
H 1.5 -2.0 1.1
H 3.8 -1.3 0.3
H 3.7 -1.6 2.0

Product (Å), at 24 kJ/mol:
C -3.0 -0.1 -1.0
N -2.2 1.1 -0.9
S -2.7 2.3 -2.2
C -0.8 0.9 -0.9
C -0.3 0.0 0.2
C 1.3 -0.0 0.2
C 1.8 -0.9 1.3
C 3.3 -0.9 1.3
F 3.8 0.3 1.6
H -4.1 0.2 -1.0
H -2.8 -0.8 -0.2
H -2.8 -0.6 -2.0
H -2.5 1.6 -0.0
H -0.3 1.9 -0.9
H -0.6 0.5 -1.9
H -0.6 0.4 1.1
H -0.6 -1.0 0.1
H 1.7 1.0 0.3
H 1.6 -0.4 -0.8
H 1.5 -0.6 2.3
H 1.5 -1.9 1.1
H 3.7 -1.2 0.3
H 3.7 -1.6 2.1

Changing bonds at start, saddle and product (Å; atoms numbered as listed): S3-H13 1.34, 1.48, 2.30; N2-H13 2.31, 1.33, 1.02